Calculated reaction path (gas phase, electronic energies; machine-learned potential, ±1.4 kcal/mol)

CO[C@@](C)([C@@H](C)Cl)N(C)C → C=C(C(C)Cl)N(C)C.CO (loss of methanol)

Start (Å)
C 0.84 2.23 0.52
O 0.89 1.36 -0.59
C 0.41 0.02 -0.44
C 0.74 -0.60 -1.79
C 1.16 -0.72 0.70
C 0.87 -2.21 0.73
Cl 2.92 -0.47 0.55
N -1.02 -0.08 -0.19
C -1.82 0.69 -1.13
C -1.53 0.10 1.16
H 1.27 1.78 1.42
H -0.18 2.55 0.73
H 1.44 3.10 0.26
H 1.82 -0.76 -1.87
H 0.45 0.07 -2.59
H 0.22 -1.55 -1.91
H 0.91 -0.27 1.65
H 1.29 -2.70 -0.14
H -0.21 -2.38 0.74
H 1.32 -2.65 1.62
H -1.69 1.78 -1.03
H -1.57 0.42 -2.16
H -2.87 0.46 -0.97
H -1.08 -0.60 1.86
H -2.60 -0.13 1.14
H -1.42 1.11 1.57

Saddle point (Å), 52.1 kcal/mol above the start
C 0.25 3.14 0.18
O 0.49 1.83 -0.20
C 0.34 -0.56 -0.43
C 0.79 -0.18 -1.74
C 1.32 -1.02 0.63
C 1.21 -2.53 0.80
Cl 3.00 -0.60 0.24
N -0.94 -0.53 -0.09
C -1.90 0.05 -1.03
C -1.30 -0.34 1.31
H -0.13 3.21 1.21
H -0.51 3.63 -0.46
H 1.15 3.77 0.14
H 1.76 -0.58 -2.00
H 0.87 0.97 -1.44
H 0.06 -0.27 -2.54
H 1.12 -0.49 1.55
H 1.48 -3.02 -0.13
H 0.20 -2.82 1.07
H 1.90 -2.86 1.58
H -1.65 1.11 -1.15
H -1.85 -0.46 -1.98
H -2.89 -0.07 -0.61
H -0.86 -1.09 1.95
H -2.38 -0.39 1.40
H -0.95 0.66 1.60

Product (Å), 7.9 kcal/mol from the start
C 0.72 3.52 0.20
O 0.00 2.31 0.28
C 0.26 -0.64 -0.55
C 0.58 -0.18 -1.77
C 1.31 -1.10 0.45
C 1.25 -2.60 0.67
Cl 2.97 -0.66 -0.04
N -1.04 -0.81 -0.10
C -2.08 -0.37 -1.00
C -1.34 -0.51 1.30
H 0.34 4.18 0.98
H 0.58 4.02 -0.77
H 1.79 3.38 0.36
H 1.61 -0.16 -2.09
H 0.35 1.70 -0.39
H -0.17 0.14 -2.47
H 1.17 -0.57 1.39
H 1.49 -3.12 -0.26
H 0.24 -2.89 0.96
H 1.95 -2.91 1.44
H -2.06 0.71 -1.17
H -1.97 -0.88 -1.96
H -3.05 -0.64 -0.58
H -0.76 -1.14 1.97
H -2.39 -0.75 1.47
H -1.18 0.54 1.55

Changing bonds at start, saddle and product (Å; atoms numbered as listed): O2-C3 1.43, 2.40, 3.07; C4-H15 1.09, 1.19, 2.34; O2-H15 2.42, 1.55, 0.96


NC1NOCN1OBr → NC1NOC[N+]1=O.[Br-] (dissociation)

Start (Å)
N -0.18 -1.64 1.04
C 0.40 -0.40 0.61
N 1.08 -0.59 -0.65
O -0.01 -0.61 -1.59
C -0.91 0.39 -1.18
N -0.69 0.54 0.27
O -0.62 1.74 0.73
Br 1.07 2.89 -0.01
H 0.51 -2.37 0.99
H -0.53 -1.57 1.98
H 1.06 0.12 1.31
H 1.60 0.27 -0.85
H -0.69 1.37 -1.62
H -1.92 0.06 -1.40

Saddle point (Å), 22.8 kcal/mol above the start
N -0.00 -1.09 1.18
C 0.56 -0.15 0.26
N 1.01 -0.78 -0.98
O -0.17 -0.80 -1.81
C -0.75 0.47 -1.62
N -0.52 0.75 -0.20
O -1.46 1.10 0.57
Br 0.66 0.91 3.57
H 0.68 -1.45 1.84
H -0.79 -0.68 1.66
H 1.40 0.43 0.65
H 1.65 -0.14 -1.45
H -0.26 1.22 -2.24
H -1.82 0.42 -1.81

Product (Å), 15.1 kcal/mol from the start
N -0.02 -0.66 1.42
C 0.47 0.25 0.42
N 1.17 -0.47 -0.62
O 0.12 -0.86 -1.53
C -0.73 0.26 -1.64
N -0.64 0.89 -0.32
O -1.59 1.49 0.24
Br 1.76 -0.94 3.18
H -0.31 -1.55 1.02
H -0.77 -0.25 1.96
H 1.10 1.00 0.88
H 1.76 0.17 -1.13
H -0.38 0.95 -2.41
H -1.75 -0.07 -1.84

Changing bonds at start, saddle and product (Å; atoms numbered as listed): O7-Br8 2.18, 3.68, 5.08